Lowest calculated barriers found (gas phase, electronic energies; reactants and products apart; closed-shell steps only; machine-learned potential)

Start: CNC(C)CF.N=C1CP1
→ CNC(CF)CPCC=N: Ea = 2.57 ± 0.09 eV, reaction energy -1.39 ± 0.03 eV
Start: CCC(O)(C=N)OO
→ CC[C@@]1(OO)O[C@@H]1N: Ea = 1.61 ± 0.03 eV, reaction energy 0.63 ± 0.02 eV
→ CC[C@@]1(O)OO[C@H]1N: Ea = 1.67 ± 0.03 eV, reaction energy 0.18 ± 0.02 eV
→ CCC(=O)C=N.OO: Ea = 2.18 ± 0.02 eV, reaction energy 0.72 ± 0.02 eV
→ CC.N=CC(=O)OO: Ea = 3.89 ± 0.03 eV, reaction energy 0.30 ± 0.02 eV  (loss of ethane)